Calculated start, saddle point and product (gas phase, electronic energies; ±0.7 kcal/mol)

CCc1c(C)c(C)cn1C → CCC1=NC(C)C(C)=C1C ([1,5] shift of a group)

Reactant (Å):
C -1.1 2.6 -0.0
C -1.4 1.3 -0.7
C -0.5 0.2 -0.2
C 0.7 -0.3 -0.7
C 1.5 0.2 -1.8
C 1.1 -1.3 0.2
C 2.4 -2.1 0.1
C 0.2 -1.4 1.2
N -0.8 -0.5 0.9
C -2.1 -0.5 1.6
H -1.8 3.4 -0.5
H -0.1 2.9 -0.2
H -1.3 2.5 1.0
H -1.2 1.4 -1.8
H -2.4 1.0 -0.6
H 2.5 0.6 -1.6
H 1.0 1.0 -2.4
H 1.7 -0.6 -2.6
H 3.3 -1.4 0.1
H 2.5 -2.8 1.0
H 2.4 -2.7 -0.8
H 0.1 -2.1 2.0
H -2.9 -1.0 1.1
H -1.9 -0.9 2.6
H -2.4 0.6 1.8

Transition state (Å), 60.0 kcal/mol above it:
C -1.0 3.1 0.3
C -1.1 1.8 -0.5
C -0.3 0.6 0.0
C 0.6 -0.2 -0.6
C 1.2 -0.0 -2.0
C 1.0 -1.2 0.3
C 2.0 -2.3 0.1
C 0.2 -1.0 1.4
N -0.6 0.2 1.3
C -1.7 -1.3 1.2
H -1.6 3.9 -0.1
H 0.0 3.4 0.4
H -1.3 2.8 1.3
H -0.8 2.0 -1.5
H -2.2 1.5 -0.6
H 2.2 0.3 -1.9
H 0.6 0.7 -2.6
H 1.2 -1.0 -2.5
H 3.0 -1.9 -0.1
H 2.0 -3.0 0.9
H 1.7 -2.9 -0.8
H 0.4 -1.3 2.4
H -1.7 -1.6 0.2
H -1.7 -2.2 1.9
H -2.5 -0.7 1.5

Product (Å), at 1.3 kcal/mol:
C -1.3 3.1 0.4
C -0.5 2.2 -0.6
C -0.2 0.9 -0.0
C 0.6 -0.1 -0.8
C 1.1 0.0 -2.2
C 0.7 -1.2 0.1
C 1.3 -2.5 -0.2
C -0.0 -0.8 1.4
N -0.5 0.5 1.2
C -1.2 -1.8 1.7
H -1.4 4.1 -0.1
H -0.7 3.3 1.3
H -2.2 2.7 0.6
H 0.5 2.7 -0.8
H -1.0 2.1 -1.5
H 1.8 0.8 -2.2
H 0.2 0.3 -2.8
H 1.5 -0.9 -2.5
H 1.8 -2.6 -1.1
H 2.0 -2.8 0.6
H 0.5 -3.3 -0.1
H 0.7 -0.8 2.2
H -1.9 -1.8 0.9
H -0.8 -2.8 1.9
H -1.6 -1.4 2.7

Bond lengths, start to saddle to product (Å; atoms in order): N9-C10 1.44, 1.91, 2.45; C8-C10 2.49, 1.96, 1.52